Computed barriers and reaction energies (gas phase, no zero-point energy; relative to separate molecules; from a machine-learned potential)

CN(C)/[CH:2]=[CH:1]/C.[N+](=[CH2:3])=[N-:4]>>CN(C)[C@H:2]1[C@H:1](C)[CH2:3]N=[N:4]1
formed C1–C3, C2–N4
energy change -34.3 ± 0.7 kcal/mol, Ea = 18.5 ± 0.7 kcal/mol

CN(C)/[CH:2]=[CH:1]/C.[N+](=[CH2:3])=[N-:4]>>CN(C)[C@H:2]1[C@H:1](C)[N:4]=N[CH2:3]1
formed C1–N4, C2–C3
energy change -33.4 ± 0.7 kcal/mol, Ea = 19.7 ± 0.6 kcal/mol

C=[N+]=[N-:3].CN(C)/[CH:2]=[CH:1]/C>>C=N[N:3]1[C@@H:1](C)[C@@H:2]1N(C)C
formed C1–N3, C2–N3
energy change -3.1 ± 0.6 kcal/mol, Ea = 24.2 ± 0.6 kcal/mol

C=[N+]=[N-:2].CN(C)/C=[CH:1]/C>>C=N[N-:2][CH:1](C)C=[N+](C)C
formed C1–N2
energy change 25.4 ± 0.6 kcal/mol, Ea = 25.7 ± 0.6 kcal/mol

C=[N+]=[N-:2].CN(C)/C=C/[CH3:1]>>C=N[NH:2][CH2:1]/C=C/N(C)C
broken C1–H3; formed C1–N2, H3–N2
energy change -15.4 ± 0.7 kcal/mol, Ea = 50.2 ± 2.1 kcal/mol